Calculated reaction energies (gas phase, electronic energies; relative to separate molecules; closed-shell steps only; machine-learned potential)

reaction, reaction energy (kJ/mol)
COC1CC1.N=C=CC1C=C1>>CO[C@H]1C[C@@H]1[C@H]([C]N)C1C=C1  19 ± 3
COC1CC1.N=C=CC1C=C1>>N[C]C(COC1CC1)C1C=C1  17 ± 3
FC12CN(CC=N1)O2>>C=NC/C=N\C(=O)F  -189 ± 2
FC12CN(CC=N1)O2>>[O-]N1CC=[N+]=C(F)C1  94 ± 9
C#CC1(OC)C(C)C[B-]12O[OH+]2>>C=C=C(OC)C(C)CB1OO1  -170 ± 3
C#CC1(OC)C(C)C[B-]12O[OH+]2>>C#C[C@]1(OC)OB(O)C[C@@H]1C  -552 ± 3
C#CC1(OC)C(C)C[B-]12O[OH+]2>>COC1=C=COB(O)CC1C  -516 ± 3
CC#COC1=CC=C=N1>>CC#CO[C]/C=C\C#N  -43 ± 9
CC#COC1=CC=C=N1>>CC#COC1=NC#CC1  100 ± 9
CC#COC1=CC=C=N1>>CC#COC1=NC=C=C1  0 ± 9